Isomers by computed energy, kJ/mol (gas phase, electronic energies; best shapes found; from a machine-learned potential, ±3 kJ/mol)

NCCC(N)CNC=O  0
N[C@H]1CN[C@H](O)[C@@H](N)C1  11
NC[C@H](N)C[C@H](N)C=O  57
C[C@H](N)[C@@H](O)NCC=N  76
N[C@@H]1[CH-][C@H]([NH3+])[C@@H](O)NC1  305

C#CC(CC(=C)[O-])OC(F)(F)F  0
C#CC([O-])CC(=C)OC(F)(F)F  75
C#CC(O)[CH-]C(=C)OC(F)(F)F  90
C#CC(O)CC(=[CH-])OC(F)(F)F  112
C=C(CC1[C-]=CO1)OC(F)(F)F  172

C=CC(=C)CC([O-])CN  0
C=CC(=C)[CH-]C(O)CN  33
[CH-]=C(C=C)CC(O)CN  65
C=CC(=C)CC(O)[CH-]N  139
C=CC(=C)C[C-](O)CN  139

C/C=C/CC(Cl)NC(C)=O  0
C=CCCC(Cl)NC(C)=O  9
CC1=N[C@H](Cl)CC[C@H](C)O1  30
C=CCCC(Cl)/N=C(\C)O  60